Loss of hydrogen bromide: 6 computed examples (electronic energies, gas phase; products apart; closed-shell steps only; ±0.6 kcal/mol)

(barrier, reaction energy; kcal/mol)
- NC1(Br)CC=C=CS1 → Br.N=C1CC=C=CS1: 15, 10
- CCC1(Br)COCN1 → Br.CCC1=COCN1: 27, 22
- CN1C[C@@H](CO[SiH3])[C@H](Br)C1 → Br.CN1C=CC(CO[SiH3])C1: 52, 17
- CP1=[NH+]CCC(Br)C=1[O-] → Br.CP1=[NH+]CC=CC=1[O-]: 54, 17
- CC(C)(C#N)C(C)(Br)C=O → Br.C=C(C=O)C(C)(C)C#N: 55, 16
- CC/C(=C\O)CCBr → Br.OC=C1CCCC1: 76, 5